Computed reactions, easiest found (gas phase, no zero-point energy; reactants and products apart; closed-shell steps only; from a machine-learned potential)

# C=C(N)C(F)CNC

| product | barrier (kcal/mol) | reaction energy (kcal/mol) | kind |
|---|---|---|---|
| C/C(N)=C/F.C=NC | 48.1 ± 0.6 | 21.6 ± 0.6 |  |
| C=C(N)/C=C/NC.F | 67.3 ± 0.6 | 5.5 ± 0.6 | loss of hydrogen fluoride |
| CNCC(F)C(C)=N | 67.7 ± 0.6 | -1.5 ± 0.6 | [1,3] hydrogen shift |

* * *

# OCCC(Br)CO

| product | barrier (kcal/mol) | reaction energy (kcal/mol) | kind |
|---|---|---|---|
| Br.O/C=C/CCO | 55.9 ± 0.5 | 20.0 ± 0.5 | loss of hydrogen bromide |
| C=CC(Br)CO.O | 72.5 ± 0.5 | 13.0 ± 0.5 | loss of water |
| C=C(Br)CCO.O | 75.3 ± 0.5 | 14.9 ± 0.5 | loss of water |
| O=CCC(Br)CO.[H][H] | 96.5 ± 0.5 | 26.0 ± 0.5 | loss of hydrogen |
| O=CC(Br)CCO.[H][H] | 98.0 ± 0.5 | 27.6 ± 0.5 | loss of hydrogen |
| C=O.OCCCBr | 98.8 ± 0.5 | 21.6 ± 0.5 | loss of formaldehyde |
| C=O.CC(Br)CO | 99.1 ± 0.5 | 18.6 ± 0.5 | loss of formaldehyde |
| O.OCC1(Br)CC1 | 99.9 ± 0.5 | 20.3 ± 0.5 | loss of water |

* * *

# CSC1=C(O)C1

| product | barrier (kcal/mol) | reaction energy (kcal/mol) | kind |
|---|---|---|---|
| C=C(O)[C]SC | 20.7 ± 0.4 | 5.0 ± 0.4 | ring opening |
| CSC(C)=C=O | 57.8 ± 0.5 | -41.0 ± 0.4 |  |
| C.O=C1CC1=S | 59.7 ± 0.6 | 9.8 ± 0.4 | loss of methane |
| CSC1CC1=O | 68.2 ± 0.4 | -19.4 ± 0.4 |  |
| CSC1=CC1=O.[H][H] | 70.0 ± 0.4 | 11.4 ± 0.4 | loss of hydrogen |

* * *

# CC(=C=NO)CS

| product | barrier (kcal/mol) | reaction energy (kcal/mol) | kind |
|---|---|---|---|
| CC(O)(C#N)CS | 29.5 ± 2.1 | -58.3 ± 0.5 | [1,3] shift of a group |
| CC1(/C=N/O)CS1 | 33.1 ± 0.5 | -19.6 ± 0.5 |  |
| CC1=[C-][NH+](O)SC1 | 45.4 ± 0.5 | 37.0 ± 0.5 |  |

* * *

# O=C(O)C[C@@H]1C=CC2=CC=C[C@@H]21

| product | barrier (kcal/mol) | reaction energy (kcal/mol) | kind |
|---|---|---|---|
| O=C(O)CC1C=CC2=C1CC=C2 | 28.3 ± 0.5 | -1.5 ± 0.5 | [1,5] hydrogen shift |
| O=C(O)C[C@@H]1C=C[C@@H]2C=CC=C21 | 31.3 ± 0.5 | 4.5 ± 0.5 | [1,5] hydrogen shift |
| O=C1C[C@@H]2C[C@H](O1)C1=CC=C[C@@H]12 | 61.3 ± 0.5 | 0.5 ± 0.5 |  |

* * *

# CPNC(C)O.N=C1CC1C=O

| product | barrier (kcal/mol) | reaction energy (kcal/mol) | kind |
|---|---|---|---|
| CC=O.CPN.N=C1CC1C=O | 43.0 ± 0.8 | 12.6 ± 0.8 | loss of acetaldehyde |
| CPN[C@@H](C)OC(=N)[C@H](C)C=O | 55.7 ± 0.8 | -49.8 ± 0.8 |  |